Easiest reactions found, calculated (gas phase, electronic energies; relative to separate molecules; from a machine-learned potential)

**COC1=CC(=O)NC1=O.O=[O+][O-]**

| product | barrier (eV) | reaction energy (eV) |
|---|---|---|
| CO[C@@]12OOO[C@@H]1C(=O)NC2=O | 0.22 ± 0.04 | -2.11 ± 0.04 |
| O=C1C=C(OCOOO)C(=O)N1 | 1.07 ± 0.09 | -2.07 ± 0.04 |